Loss of formaldehyde, calculated (gas phase, electronic energies; products apart; closed-shell steps only; machine-learned potential)

reaction energy, barrier in kcal/mol
- CCC#CN(CSN)OC → C=O.CCC=C=NCSN: -34.4 ± 0.7, 28.5 ± 0.7
- CC(C)=CN(C)CO → C=O.CNC=C(C)C: 17.9 ± 0.6, 40.7 ± 0.6
- CSC(CO)(CF)C(=O)Br → C=O.CS/C(CF)=C(\O)Br: 33.8 ± 0.7, 48.9 ± 0.7
- CSC(CO)(CF)C(=O)Br → C=O.C[SH+]/C(CF)=C(\[O-])Br: 55.8 ± 0.7, 52.0 ± 0.7
- CC/C(=C(/Cl)Br)C(C)OC → C/C=C(/CC)C(Cl)Br.C=O: 9.2 ± 0.7, 54.6 ± 0.7
- O=NOCCBr → C=O.O=NCBr: 19.6 ± 0.4, 63.3 ± 0.4
- O=C[C@H]1CC=C[C@@H]1C(=O)Cl → C=O.O=C(Cl)C1C=CC=C1: 29.8 ± 0.7, 67.3 ± 0.7
- C/C(CO)=C(\C)CCF → C/C=C(/C)CCF.C=O: 18.1 ± 0.6, 74.8 ± 2.1
- O=CCCCCO → C=CCCO.C=O: 30.2 ± 0.3, 77.3 ± 0.3
- CCC([SiH3])(CO)[SiH2]C → C=O.CCC([SiH3])[SiH2]C: 17.3 ± 0.6, 83.4 ± 0.6
- OCCC(=S)CS → C=O.CC(=S)CS: 20.0 ± 0.5, 90.8 ± 0.5
- O=CCCCCO → C=O.CCCC=O: 17.9 ± 0.3, 91.4 ± 0.3
- CC(=O)CCCCO → C=O.CCCC(C)=O: 18.1 ± 0.3, 92.2 ± 0.3
- OCCCC1CC1 → C=O.CCC1CC1: 18.2 ± 0.3, 92.5 ± 0.3
- N#CCCCCCO → C=O.CCCCC#N: 17.7 ± 0.6, 93.4 ± 0.6
- COC(=O)SC(C)CO → C=O.CCSC(=O)OC: 20.4 ± 0.6, 96.5 ± 0.6
- CO[C@H](O)[C@H](C)CO → C=O.CCC(O)OC: 21.4 ± 0.3, 97.7 ± 0.4
- COP(=O)(OC)OCCC(N)=O → C=O.CO[PH](=O)OCCC(N)=O: 43.6 ± 0.8, 101.2 ± 0.8
- COc1ccc(CCSC)cc1 → C=O.CSCCc1ccccc1: 12.5 ± 0.8, 108.8 ± 0.9